Computed barriers and reaction energies (electronic energies, gas phase; relative to the pair in contact; products in contact; machine-learned potential)

C=C[O-:3].Cc1ccc(C[S:1](=O)(=O)[Cl:2])cc1 → C=C[O:3][S:1](=O)(=O)Cc1ccc(C)cc1.[Cl-:2] (substitution at sulfur): broken S1–Cl2; formed S1–O3; barrier 0.11 ± 0.05 eV, energy change -1.18 ± 0.05 eV

---

C=C[O-:2].O=S(=O)(Cl)[CH2:1]Oc1ccccc1 → C=C[OH:2].O=S([O-])(Cl)=[CH:1]Oc1ccccc1 (hydrogen transfer between molecules): broken C1–H3; formed H3–O2; barrier 0.19 ± 0.05 eV, energy change -0.04 ± 0.05 eV

C=C[O-:3].O=[S:2](=O)(Cl)[CH2:1]Oc1ccccc1 → C=C[O:3][CH2:1]Oc1ccccc1.O=[S:2]([O-])Cl (substitution at carbon): broken C1–S2; formed C1–O3; barrier 0.49 ± 0.05 eV, energy change -1.84 ± 0.05 eV

---

CC(=O)[CH2:1][S:2](=O)(=O)Cl.[Br-:3] → CC(=O)[CH2:1][Br:3].O=[S:2]([O-])Cl (substitution at carbon): broken C1–S2; formed C1–Br3; barrier 0.74 ± 0.03 eV, energy change -0.34 ± 0.03 eV

CC(=O)C[S:1](=O)(=O)[Cl:2].[Br-:3] → CC(=O)C[S:1](=O)(=O)[Br:3].[Cl-:2] (substitution at sulfur): broken S1–Cl2; formed S1–Br3; barrier 0.74 ± 0.03 eV, energy change 0.24 ± 0.03 eV

C[C:2](=O)[CH2:1]S(=O)(=O)Cl.[Br-:3] → C[C:2](=O)[Br:3].O=S([O-])(Cl)=[CH2:1] (substitution at carbon): broken C1–C2; formed C2–Br3; barrier 1.79 ± 0.03 eV, energy change 1.38 ± 0.03 eV

CC([CH2:1][S:2](=O)(=O)Cl)=[O:3].[Br-:4] → CC(=[CH2:1])[O:3][Br:4].O=[S:2]([O-])Cl (exchange): broken C1–S2; formed O3–Br4; barrier 2.42 ± 0.09 eV, energy change 1.89 ± 0.03 eV

CC(=O)[CH2:1]S(=O)(=O)Cl.[Br-:2] → C/C([O-])=[CH:1]\S(=O)(=O)Cl.[BrH:2] (hydrogen shift, carried by another molecule): broken C1–H3; formed H3–Br2; barrier 2.95 ± 0.03 eV, energy change 0.78 ± 0.03 eV

---

NCC[S:1](=O)(=O)[Cl:2].[Br-:3] → NCC[S:1](=O)(=O)[Br:3].[Cl-:2] (substitution at sulfur): broken S1–Cl2; formed S1–Br3; barrier 0.83 ± 0.03 eV, energy change 0.20 ± 0.03 eV

NC[CH2:1][S:2](=O)(=O)Cl.[Br-:3] → NC[CH2:1][Br:3].O=[S:2]([O-])Cl (substitution at carbon): broken C1–S2; formed C1–Br3; barrier 0.89 ± 0.02 eV, energy change -0.30 ± 0.03 eV

NC[CH2:1][S:2](=O)(=O)[Cl:3].[Br-] → NC[CH:1]=[S:2](=O)=O.[Br-].[ClH:3] (loss of hydrogen chloride): broken C1–H4, S2–Cl3; formed Cl3–H4; barrier 1.83 ± 0.03 eV, energy change 1.05 ± 0.02 eV

O=[S:1](=O)(CC[NH2:3])[Cl:2].[Br-:4] → O=[S:1]1(=O)CC[NH:3]1.[BrH:4].[Cl-:2] (loss of chloride): broken S1–Cl2, N3–H5; formed S1–N3, H5–Br4; barrier 2.64 ± 0.03 eV, energy change 0.96 ± 0.02 eV

---

CC(=O)O[CH2:1]S(=O)(=O)Cl.N#[C-:2] → CC(=O)O[CH:1]=S(=O)([O-])Cl.N#[CH:2] (hydrogen transfer between molecules): broken C1–H3; formed H3–C2; barrier 0.32 ± 0.03 eV, energy change 0.00 ± 0.03 eV

CC(=O)O[CH2:1][S:2](=O)(=O)Cl.N#[C-:3] → CC(=O)O[CH2:1][C:3]#N.O=[S:2]([O-])Cl (substitution at carbon): broken C1–S2; formed C1–C3; barrier 0.65 ± 0.03 eV, energy change -2.15 ± 0.03 eV

N#[C-:2].O=C(OCS(=O)(=O)Cl)[CH3:1] → N#[CH:2].O=S(=O)(Cl)COC([O-])=[CH2:1] (hydrogen transfer between molecules): broken C1–H3; formed H3–C2; barrier 0.80 ± 0.03 eV, energy change 0.26 ± 0.03 eV

CC(=O)OC[S:1](=O)(Cl)=[O:2].N#[C-:3] → CC(=O)OC[S:1](=O)Cl.N#[C:3][O-:2] (substitution at oxygen): broken S1–O2; formed O2–C3; barrier 1.57 ± 0.04 eV, energy change -0.99 ± 0.03 eV

---

C=CCC[S:1](=O)(=O)[Cl:2].[BH4-:3] → C=CCC[SH:1](=O)=O.[BH3:3].[Cl-:2] (loss of chloride): broken S1–Cl2, B3–H4; formed S1–H4; barrier 0.55 ± 0.03 eV, energy change 0.02 ± 0.03 eV

C=CC[CH2:1][S:2](=O)(=O)Cl.[BH4-:3] → C=CC[CH3:1].O=[S:2]([O-])Cl.[BH3:3] (fragmentation): broken C1–S2, B3–H4; formed C1–H4; barrier 0.96 ± 0.03 eV, energy change -1.03 ± 0.03 eV

C=CCC[S:1](=O)(Cl)=[O:2].[BH4-:3] → C=CCC[S:1](=O)Cl.[OH:2][BH3-:3] (exchange): broken S1–O2, B3–H4; formed O2–B3, O2–H4; barrier 1.57 ± 0.03 eV, energy change -1.09 ± 0.03 eV

C=CCC[S:1](=O)(=O)[Cl:2].[BH4-:3] → C=CCC[SH:1](=O)=O.[Cl:2][BH3-:3] (exchange): broken S1–Cl2, B3–H4; formed S1–H4, Cl2–B3; barrier 1.71 ± 0.03 eV, energy change -1.58 ± 0.03 eV

O=S(=O)(Cl)CC[CH:1]=[CH2:2].[BH4-:3] → O=S(=O)(Cl)CC[CH:1]1[CH2:2][BH2-:3]1.[H:4][H:5] (exchange): broken B3–H4, B3–H5; formed C1–B3, C2–B3, H4–H5; barrier 3.02 ± 0.03 eV, energy change 0.18 ± 0.03 eV